Calculated reaction energies (gas phase, electronic energies; products apart; closed-shell steps only)

{"reactant": "COC1(N=S)CC1=O", "reactions_kcal_mol": [{"product": "COC1=NSC(=O)C1", "reaction_energy": -80.1, "error": 2.1, "type": "[1,3] shift of a group"}, {"product": "C=C1OSN=C1OC", "reaction_energy": -49.4, "error": 2.1, "type": "[3,3] sigmatropic shift"}]}

{"reactant": "CCc1[nH]nc(C)c1C=O", "reactions_kcal_mol": [{"product": "C/C=c1\\[nH]nc(C)\\c1=C\\O", "reaction_energy": 29.0, "error": 0.7, "type": "[1,5] hydrogen shift"}, {"product": "CCc1n[nH]c(C)c1C=O", "reaction_energy": 0.5, "error": 0.7, "type": "[1,5] hydrogen shift"}, {"product": "CC1=NNC2(CC2)/C1=C\\O", "reaction_energy": 46.9, "error": 0.7}, {"product": "C=c1[nH]nc(C)/c1=C/OC", "reaction_energy": 41.7, "error": 0.7, "type": "[1,5] shift of a group"}, {"product": "C=C.Cc1n[nH]cc1C=O", "reaction_energy": 30.6, "error": 0.7, "type": "loss of ethylene"}]}

{"reactant": "CN1OC=C2CC21Cl", "reactions_kcal_mol": [{"product": "C=C(C=O)/C(Cl)=N/C", "reaction_energy": -85.7, "error": 0.6}]}

{"reactant": "CCC1NOC(O)=C1C(=O)F", "reactions_kcal_mol": [{"product": "CC[C@@H]1N[C@@]1(C(=O)O)C(=O)F", "reaction_energy": -24.8, "error": 0.8, "type": "[1,3] shift of a group"}, {"product": "CCC(NO)C(=C=O)C(=O)F", "reaction_energy": 14.5, "error": 0.8}]}

{"reactant": "C=C(C)C(O)B(C)C", "reactions_kcal_mol": [{"product": "CB1CC(C)(C)C1O", "reaction_energy": 6.7, "error": 0.6}, {"product": "C=[B-](C)[OH+]C=C(C)C", "reaction_energy": 29.5, "error": 0.6}, {"product": "CB(C)C1OC1(C)C", "reaction_energy": 5.0, "error": 0.6}, {"product": "C=C(CO)CB(C)C", "reaction_energy": 0.8, "error": 0.6}]}

{"reactant": "CC1CCSC1=N", "reactions_kcal_mol": [{"product": "CC(C#N)CCS", "reaction_energy": 6.8, "error": 0.5}, {"product": "CC1=C(N)SCC1", "reaction_energy": 7.2, "error": 0.5}, {"product": "C=CC(C)C(=N)S", "reaction_energy": 22.3, "error": 0.5}, {"product": "CC(=C=N)CCS", "reaction_energy": 32.9, "error": 0.5}, {"product": "C=CC(C)C(N)=S", "reaction_energy": 11.4, "error": 0.5}, {"product": "CCCCSC#N", "reaction_energy": 11.0, "error": 0.5}]}